Calculated reactions, lowest barriers found (electronic energies, gas phase; reactants and products apart; closed-shell steps only; machine-learned potential)

O=C1C[C@]2(Cl)S[C@H]12
  O=C1CC(Cl)=CS1   activation energy 48.6 ± 2.1 kcal/mol, ΔE -31.8 ± 0.5 kcal/mol
  O=C1CC(Cl)=C1S   activation energy 49.3 ± 2.1 kcal/mol, ΔE -6.7 ± 0.5 kcal/mol
  O=C1CC(=S)C1Cl   activation energy 55.1 ± 2.1 kcal/mol, ΔE -0.6 ± 0.5 kcal/mol
  O=C1C=C(Cl)C1S   activation energy 58.0 ± 0.6 kcal/mol, ΔE -2.0 ± 0.5 kcal/mol
  OC1=C2SC2(Cl)C1   activation energy 82.1 ± 0.5 kcal/mol, ΔE +55.6 ± 0.5 kcal/mol

---

C[C@H]1O[C@@]12NCO2
  C=N.CC1OC1=O   activation energy 38.3 ± 0.5 kcal/mol, ΔE +1.9 ± 0.5 kcal/mol

---

CC/C=C/N(O)CO
  C=O.CCC/C=N\O   activation energy 42.9 ± 0.6 kcal/mol, ΔE +8.1 ± 0.6 kcal/mol
  C=O.CC/C=C/NO   activation energy 49.0 ± 0.6 kcal/mol, ΔE +21.2 ± 0.6 kcal/mol
  CCC=C=NCO.O   activation energy 74.1 ± 0.7 kcal/mol, ΔE -14.8 ± 0.6 kcal/mol

---

COC1(NS)CCCC1
  COC1([NH2+][S-])CCCC1   activation energy 45.1 ± 0.6 kcal/mol, ΔE +11.6 ± 0.6 kcal/mol
  CO.SN=C1CCCC1   activation energy 53.1 ± 0.6 kcal/mol, ΔE +9.7 ± 0.6 kcal/mol
  COC1=CCCC1.NS   activation energy 71.9 ± 0.6 kcal/mol, ΔE +18.9 ± 0.7 kcal/mol
  CCCC/C(=N\S)OC   activation energy 93.4 ± 0.6 kcal/mol, ΔE -0.1 ± 0.6 kcal/mol

---

C1=NOCC1.O=C1OC1=O
  O=C1OC1(O)N1C=CCO1   activation energy 42.0 ± 0.7 kcal/mol, ΔE -2.0 ± 0.7 kcal/mol

---

C[C@]1(O)C[C@@H](Br)CO1
  CC(=O)CC(Br)CO   activation energy 43.5 ± 0.6 kcal/mol, ΔE +3.4 ± 0.6 kcal/mol
  C[C@]1(O)CC[C@@H](Br)O1   activation energy 50.3 ± 0.6 kcal/mol, ΔE -4.8 ± 0.6 kcal/mol
  Br.CC1(O)C=CCO1   activation energy 55.7 ± 0.6 kcal/mol, ΔE +21.1 ± 0.6 kcal/mol
  Br.CC1(O)CC=CO1   activation energy 58.5 ± 0.6 kcal/mol, ΔE +17.8 ± 0.6 kcal/mol
  CC1=CC(Br)CO1.O   activation energy 64.7 ± 0.6 kcal/mol, ΔE +14.9 ± 0.6 kcal/mol
  C/C(O)=C\C(Br)CO   activation energy 78.2 ± 0.6 kcal/mol, ΔE +14.0 ± 0.6 kcal/mol
  C.O=C1CC(Br)CO1   activation energy 84.9 ± 0.6 kcal/mol, ΔE +0.6 ± 0.6 kcal/mol

---

CC1CCCN(N)[SiH2]1
  CC1CCCN1[SiH2]N   activation energy 65.1 ± 2.1 kcal/mol, ΔE -40.4 ± 0.6 kcal/mol
  CC1CCCN([NH3+])[SiH-]1   activation energy 65.2 ± 0.6 kcal/mol, ΔE +55.0 ± 0.6 kcal/mol
  CC1CCC=N[SiH2]1.N   activation energy 75.8 ± 0.6 kcal/mol, ΔE -10.1 ± 0.6 kcal/mol
  C=CCCCN(N)[SiH3]   activation energy 85.7 ± 0.6 kcal/mol, ΔE +27.9 ± 0.6 kcal/mol

---

CN(O)/C(=N\Cl)OC(=O)Br
  CN1OC(O)(Br)O/C1=N/Cl   activation energy 42.4 ± 0.7 kcal/mol, ΔE -1.8 ± 0.7 kcal/mol
  CN(O)/C(Cl)=N\OC(=O)Br   activation energy 54.6 ± 0.7 kcal/mol, ΔE +9.9 ± 0.7 kcal/mol

---

CC/C(O)=C(\C[SiH3])NO
  CCC(=O)C(=N)C[SiH3].O   activation energy 20.5 ± 0.6 kcal/mol, ΔE -36.3 ± 0.6 kcal/mol
  CCC(=O)C(C[SiH3])NO   activation energy 52.7 ± 0.6 kcal/mol, ΔE -6.5 ± 0.6 kcal/mol

---

CN1CC1(C)OCCS
  [CH2-]/[N+](C)=C(\C)OCCS   activation energy 45.2 ± 0.6 kcal/mol, ΔE +24.2 ± 0.6 kcal/mol
  C/N=C\C(C)OCCS   activation energy 63.3 ± 0.6 kcal/mol, ΔE -10.5 ± 0.6 kcal/mol
  C=NC(C)(C)OCCS   activation energy 66.7 ± 2.1 kcal/mol, ΔE -17.0 ± 0.6 kcal/mol
  C[NH+]1[CH-]C1(C)OCCS   activation energy 68.9 ± 0.6 kcal/mol, ΔE +46.4 ± 0.6 kcal/mol
  CC1=CN1C.OCCS   activation energy 83.7 ± 0.7 kcal/mol, ΔE +54.4 ± 0.6 kcal/mol

---

C/C=C1\NCC(=C=S)N1CN
  C=N.CCC1=NC(=C=S)CN1   activation energy 38.7 ± 0.8 kcal/mol, ΔE +9.2 ± 0.8 kcal/mol
  C/C=C1\NCC(=C=S)N1.C=N   activation energy 56.5 ± 2.2 kcal/mol, ΔE +24.9 ± 0.8 kcal/mol
  CCC1=NCC(=C=S)N1CN   activation energy 64.8 ± 0.8 kcal/mol, ΔE -12.5 ± 0.8 kcal/mol
  C/C=C1\[N-]CC(C=S)=[N+]1CN   activation energy 86.9 ± 2.2 kcal/mol, ΔE +8.9 ± 2.1 kcal/mol

---

COCOC(O)C#CN
  COC=O.NC=C=CO   activation energy 42.9 ± 0.6 kcal/mol, ΔE -11.5 ± 0.6 kcal/mol
  COCO.NC#CC=O   activation energy 45.1 ± 0.6 kcal/mol, ΔE +7.1 ± 0.6 kcal/mol
  COCO.N=C=C=CO   activation energy 55.9 ± 0.7 kcal/mol, ΔE +12.6 ± 0.6 kcal/mol
  COCOC(N)=C=CO   activation energy 57.0 ± 0.7 kcal/mol, ΔE -6.3 ± 0.6 kcal/mol
  COCOC=C=C=N.O   activation energy 58.4 ± 0.7 kcal/mol, ΔE +11.3 ± 0.6 kcal/mol
  C#CN.COCOC=O   activation energy 63.5 ± 0.6 kcal/mol, ΔE +1.3 ± 0.6 kcal/mol